Lowest calculated barriers found (gas phase, no zero-point energy; reactants and products apart; from a machine-learned potential)

reaction, barrier, reaction energy (eV)
C=C1CCC(NO)=C1C>>C=C1CCC(=N)C1=C.O  1.73 ± 0.09  -0.91 ± 0.03
C=C1CCC(NO)=C1C>>C=C1CCC(=N)C1(C)O  1.77 ± 0.09  -1.47 ± 0.03
C=C1CCC(NO)=C1C>>CC1=C(C)C(NO)=CC1  3.34 ± 0.03  -0.01 ± 0.03
C#CN(O)C1=N[C@](S)(Br)[C@@H]1Cl>>C#CN(O)C(=C\Cl)/N=C(/S)Br  1.26 ± 0.03  -0.12 ± 0.03
C#CN(O)C1=N[C@](S)(Br)[C@@H]1Cl>>Br.C#CN(O)C1=NC(=S)C1Cl  1.55 ± 0.03  0.33 ± 0.03
C#CN(O)C1=N[C@](S)(Br)[C@@H]1Cl>>C#CN(O)C1=[NH+][C@]([S-])(Br)[C@@H]1Cl  1.56 ± 0.03  0.75 ± 0.03
C#CN(O)C1=N[C@](S)(Br)[C@@H]1Cl>>C#CN(O)C(=C/Cl)/N=C(\S)Br  1.82 ± 0.04  -0.23 ± 0.03
C#CN(O)C1=N[C@](S)(Br)[C@@H]1Cl>>C=C=[N+]([O-])C1=N[C@](S)(Br)[C@@H]1Cl  2.54 ± 0.03  0.46 ± 0.03
C#CC(=O)F.O/C=C(/O)CCl>>C=C(C(=O)F)C(O)C(=O)CCl  0.78 ± 0.03  -2.44 ± 0.03
C#CC(=O)F.O/C=C(/O)CCl>>C=C(C(=O)F)C(O)(C=O)CCl  0.92 ± 0.03  -2.35 ± 0.03
C#CC(=O)F.O/C=C(/O)CCl>>C=C(C(=O)F)C(O)/C(O)=C/Cl  1.14 ± 0.03  -2.13 ± 0.03
C#CC(=O)F.O/C=C(/O)CCl>>C#CC(=O)O/C=C(/O)CCl.F  1.52 ± 0.03  -0.34 ± 0.03
C#CC(=O)F.O/C=C(/O)CCl>>OC(F)=C=CO/C=C(/O)CCl  1.57 ± 0.03  0.09 ± 0.03
C#CC(=O)F.O/C=C(/O)CCl>>C=C(O)C(O)/C(=C\Cl)C(=O)F  1.75 ± 0.03  -1.92 ± 0.03